Easiest reactions found, calculated (gas phase, no zero-point energy)

reactant: S=C1CCCSC1
product: C=C(S)CCC=S
barrier: 218 ± 2 kJ/mol
reaction energy: 93 ± 2 kJ/mol

reactant: S=C1CCCSC1
product: SC1=CSCCC1
barrier: 241 ± 2 kJ/mol
reaction energy: 2 ± 2 kJ/mol

reactant: S=C1CCCSC1
product: SC1=CCCSC1
barrier: 257 ± 2 kJ/mol
reaction energy: 12 ± 2 kJ/mol

reactant: S=C1CCCSC1
product: S[C@]12CSC[C@H]1C2
barrier: 278 ± 2 kJ/mol
reaction energy: 41 ± 2 kJ/mol

reactant: S=C1CCCSC1
product: C=CCC(=S)CS
barrier: 341 ± 9 kJ/mol
reaction energy: 86 ± 2 kJ/mol

reactant: S=C1CCCSC1
product: CC1CC(=S)CS1
barrier: 390 ± 2 kJ/mol
reaction energy: 3 ± 2 kJ/mol